Addition, calculated (gas phase, no zero-point energy; relative to separate molecules; closed-shell steps only)

barrier, reaction energy in kJ/mol
- N#C/C=C/C#N.[SiH4] → N#C/C=C/[C]N[SiH3]: 300 ± 9, +36 ± 2
- O=C1CNSC1.O[C@@]12C[C@@H]1CN2 → O[C@]1(O[C@@]23C[C@@H]2CN3)CNSC1: 172 ± 4, -55 ± 4
- C=CC#N.O=COO → CC(C#N)OOC=O: 206 ± 2, -58 ± 2
- C#N.C=CC#N → C=C=C=NC=N: 220 ± 2, +129 ± 2
- Cl.N#C/C=C\C1CC1 → N#CCC(Cl)C1CC1: 152 ± 2, -65 ± 2
- CC(=O)/C=C/C#N.[SiH4] → CC(/C=C/C#N)O[SiH3]: 150 ± 2, -160 ± 2
- N#C/C=C\N.[SiH4] → N/C=C\C=N\[SiH3]: 209 ± 2, -104 ± 2
- CNC.N#C/C=C/C(N)=O → CN(C)C(CC#N)C(N)=O: 144 ± 3, -94 ± 3
- C#N.C[Si](C)(C)/C=C/C#N → C[Si](C)(C)/C=C(/C#N)C=N: 387 ± 3, -38 ± 3
- C=P.N#C/C=C\CF → CPN=C=C=CCF: 135 ± 2, +19 ± 2
- Cl.N#C/C=C/C1CCC1 → N=C(Cl)/C=C/C1CCC1: 140 ± 3, -21 ± 3
- Br.CC(=O)C/C=C\C#N → CC(=O)CCC(Br)C#N: 176 ± 9, -68 ± 3
- C=C(C)/C=C/C#N.O=CO → C/C(=C/CC#N)CC(=O)O: 186 ± 3, -95 ± 3
- F.N#C/C=C\O → N=C=CC(O)F: 251 ± 2, +54 ± 2
- CBC.N#C/C=C\CN → CB(C)C(C#N)CCN: 14 ± 3, -141 ± 3